[1,5] shift of a group: 12 computed examples (gas phase, electronic energies; closed-shell steps only; machine-learned potential)

barrier in kJ/mol
- CC/C(C)=N/C(S)=C\CO → C=C/C(S)=N\C(C)(O)CC: 159 ± 3
- N/C(C=S)=C(\F)OCO → N/C(=C/SCO)C(=O)F: 182 ± 3
- C=C/N=C\P(N)CC → CC/P=C\N=C/CN: 182 ± 2
- N=C=C=C1COC=N1 → N=C=C1C/C1=N\C=O: 196 ± 2
- C=CC(C=C)=C(C)OC → C=C/C(=C/CC)C(C)=O: 220 ± 2
- NC/C(O)=C/N=C=C(F)Cl → NCC(O)(Cl)/C=N\C#CF: 255 ± 4
- CN/C(C)=C(/C)C(F)=C=C=N → CC(=N)/C(C)=C(/F)C(C)=C=N: 273 ± 4
- CO/C(C)=N\CN(C)C → C/C([O-])=N/C[N+](C)(C)C: 286 ± 3
- C/C(=C/C(C)O)C1=CC1 → CC(/C=C\O)=C1\CC1C: 286 ± 2
- CO/C(C[SiH3])=N\CN → C[NH2+]C/N=C(\[O-])C[SiH3]: 305 ± 2
- CO/C(C[N+](=O)[O-])=N\CBr → CO[N+](=O)C/C([O-])=N/CBr: 316 ± 3
- C=C1C(O)=CC1(C)O → CC1=CC(O)=C1CO: 360 ± 2